Easiest reactions found, calculated (electronic energies, gas phase; from a machine-learned potential, ±0.7 kcal/mol)

**CC1(Cl)C(Cl)=C1[C]OCN**
→ C/C(Cl)=C(/Cl)C#COCN: reaction energy -48.4 kcal/mol, activation energy 6.4 kcal/mol